Cycloaddition: 4 computed examples (gas phase, electronic energies; relative to separate molecules; ±4 kJ/mol)

barrier, reaction energy in kJ/mol
- CC(Cl)c1ccc(C(F)(F)F)cc1.[N-]=[N+]=N → C[C@H](Cl)[C@@]12C=CC(C(F)(F)F)=C[C@@H]1NN=N2: 149, +31
- C#[N+][O-].CC(Cl)c1ccc(C#N)cc1 → C[C@H](Cl)C1=C[C@@H]2ON=C[C@]2(C#N)C=C1: 107, -26
- CC(Cl)c1ccncc1.O=[O+][O-] → C[C@H](Cl)[C@@]12C=CN=C[C@@H]1OOO2: 64, -97
- C#[N+][O-].CC(Cl)Cc1ccccc1 → C[C@H](Cl)C[C@]12C=CC=C[C@H]1ON=C2: 107, -36